Isomers by computed energy, kcal/mol (gas phase, electronic energies; best shapes found; ±0.6 kcal/mol)

isomer,energy
CC1CCC(=O)C1=C=S,0
O=C1CC[C@H]2C[C@@H]3S[C@]123,13
CC1CC=C(O)C1=C=S,14
CC(C=C=S)CC=C=O,28
C=CCCC(=O)C#CS,39
CC1CCC2=C1C(=S)O2,42
O=C1CCC2C[SH+][C-]=C12,56

---

isomer,energy
C=C/C(N)=N/C(=S)C(C)(S)S,0
C=C=C(N)NC(=S)C(C)(S)S,25
CC(S)(S)C(=N)SCC#CN,36
C=C=C(N)N[C@]1(S)S[C@@]1(C)S,39
C=C=C(N)N[C@]1(S)S[C@]1(C)S,40
C=C=C(N)/N=C(/S)C(C)(S)S,40

---

isomer,energy
C=C(C)/C(C)=C\[SiH2]O,0
CC1=C(C)C([SiH2]O)C1,6
C[C@H]1[C@H]2C[C@]1(C)O[SiH2]2,9

---

isomer,energy
O=C(Cl)[C@H]1O[C@]12CN2,0
O/C(Cl)=C\OC1=NC1,11
O=C(Cl)C(O)C1=CN1,21

---

isomer,energy
C[C@H]1CC(=N)C[C@]1(C)N,0
C[C@H]1C=C(N)C[C@]1(C)N,3
C=C(N)CC(N)/C=C/C,21
C[C@H]1[C@@H]2N[C@@]1(C)C[C@@H]2N,25
CC(C=C=N)C(C)(C)N,26
CC(C#CN)C(C)(C)N,37

---

isomer,energy
NCC1NC=CB1N,0
NB1C[C@H]2NC[C@@H]1N2,5
N=CCB(N)/C=C/N,5
N=B/C=C\NCCN,28

---

isomer,energy
O=COC(Cl)C(=O)F,0
O=COC(F)C(=O)Cl,4
O=C(F)[C@]1(Cl)O[C@H]1O,23
O=CO/C(F)=C(\O)Cl,25
OC1OC(F)=C(Cl)O1,34

---

isomer,energy
C=C(/C=C(\C)SC)CC(=N)N,0
CSC(C)=C=C(C)CC(=N)N,8
C=C(SC)C1=C(C)CC1(N)N,14
C=C1CC(N)(N)/C1=C(/C)SC,15

---

isomer,energy
CCC#C/C(F)=N/C,0
CCC#CC(=N)CF,0
CC=C=C=C(F)CN,15
CCC1=C=C(F)CN1,16
CCC#CC1(F)CN1,17
CC/C=C1/N2CC12F,32
C=[NH+][C-](F)C#CCC,37

---

isomer,energy
C[C@]1(N)S[C@H]2C=C[C@@H]1C2,0
C[C@@]12N[C@@H]3C[C@@H](C[C@@H]31)S2,0
CC(=N)[C@@H]1C=C[C@H](S)C1,5
C[C@@]1([S-])[NH2+][C@@H]2C=CC[C@@H]21,31